Calculated relative energies of isomers, kcal/mol (gas phase, electronic energies; best shapes found; from a machine-learned potential, ±0.8 kcal/mol)

BC(C)(C)C(=O)OBCCC  0.0
BC(C)(C)[C@@]1(O)OBC[C@H]1C  2.2
BC(C)(C)C(=O)C(C)CBO  3.0